Loss of formic acid, calculated (electronic energies, gas phase; products apart; closed-shell steps only; from a machine-learned potential, ±2 kJ/mol)

barrier, reaction energy in kJ/mol
CNC(Cl)(Br)OC=O | C/N=C(/Cl)Br.O=CO | 96 | 17
NC1OCOOC1=O | O=CO.[NH2+]=CC(=O)[O-] | 185 | -194
CC(C)(NS)OC=O | CC(C)=NS.O=CO | 89 | 45
CC(C)C(=O)OC=O | CC(C)=C=O.O=CO | 172 | 111
C/C=C(\COC=O)SC | C=CC(=C)SC.O=CO | 249 | 46